Isomers, calculated energies in eV (gas phase, no zero-point energy; best shapes found; ±0.03 eV)

O=C(Cl)SC1=CCOC1=O  0.00
O=C(Cl)[C@@]12S[C@@H]1COC2=O  0.27
O=C(Cl)C1(S)C=COC1=O  0.46
O=CCC1(C(=O)Cl)SC1=O  1.00
O=C1OCC2/C(=C(\[O-])Cl)[S+]12  2.28